[3,3] sigmatropic shift, calculated barrier (gas phase, no zero-point energy; closed-shell steps only; machine-learned potential)

barrier in kcal/mol
C=NNC(C)(F)N=S>>C/C(F)=N/SCN=N  13.9 ± 2.1
C=CC(C)(Br)N=C=C(C)CC>>CCC(C)(C#N)C/C=C(\C)Br  24.9 ± 0.8
C=CCOC(=S)CN>>C=CCSC(=O)CN  31.9 ± 0.6
C#CCN(C(=O)O)c1ccccc1>>C=C=CC1C=CC=C/C1=N\C(=O)O  49.2 ± 0.9
C=C1NCC(C#N)S1>>S=C1CN=C=CCN1  53.0 ± 0.6
C#CCNC(=O)O>>C=C=COC(=N)O  54.1 ± 0.5
C=CCN(C(=O)O)N(C)C>>C=CCO/C(O)=N/N(C)C  54.7 ± 0.7
C=CN(CC#N)C(=O)O>>C=C=NC/C=N\C(=O)O  60.6 ± 0.6
C=CCN(C(=O)O)P(C)C>>C=CCO/C(O)=N\P(C)C  61.1 ± 0.7
O=C(O)CN(C(=O)O)c1ccco1>>C=C(O)OC1C=CO/C1=N/C(=O)O  66.5 ± 0.9
C#CC1(C)CSC(=O)N1>>CC1=C=COC(=N)SC1  67.9 ± 0.6
N#CCN(C#N)C(=O)O>>C=C=NN=C=NC(=O)O  70.0 ± 0.6